Loss of methane, calculated reaction energy and barrier (gas phase, electronic energies; products apart; closed-shell steps only; from a machine-learned potential)

reaction energy, barrier in kcal/mol
C=CC/N=C(/C=C)SC>>C.C=C/C=N/C(=S)C=C  8.7 ± 0.6  63.8 ± 0.7
C/C(N)=C1\CN=COC1C>>C.CC(=N)C1=COC=NC1  12.4 ± 0.7  65.7 ± 0.7
CCC/C(=C\SC)CSC>>C.CC/C=C(\C=S)CSC  14.8 ± 0.7  69.0 ± 0.7
CP1OCO[C@](O)(CO)[C@H]1Cl>>C.O[C@]12COP(OCO1)[C@@H]2Cl  -7.5 ± 0.8  72.5 ± 0.8
CC/C(C)=C\NPCO>>C.C=C(C)/C=N/PCO  14.7 ± 0.6  72.9 ± 0.6
C[C@H]1C=NC[C@@H](Br)O1>>BrC1C=NC=CO1.C  16.6 ± 0.6  79.6 ± 0.6
CC(O)OP>>C.O=COP  2.2 ± 0.3  85.3 ± 0.4
C=C(C)NC(C)=S>>C.C=C(C)N=C=S  9.0 ± 0.5  87.1 ± 0.5
CCC(C)(O)CCC(C)(C)S>>C.CCC(=O)CCC(C)(C)S  7.2 ± 0.8  87.9 ± 0.8
CO[C@](C)(C=O)[C@](C)(O)F>>C.COC(C)(C=O)C(=O)F  10.2 ± 0.7  89.8 ± 0.7
CO[C@H](C(C)C)[C@](C)(O)F>>C.COC(C(=O)F)C(C)C  3.7 ± 0.7  90.5 ± 0.7
C=NC(C)(O)C(=S)CC>>C.C=NC(=O)C(=S)CC  11.2 ± 0.6  93.4 ± 0.7